Computed reactions, easiest found (gas phase, electronic energies; reactants and products apart; from a machine-learned potential)

Start: C=CCC(=O)O.Nc1ccccc1

| product | reaction energy (kcal/mol) | barrier (kcal/mol) |
|---|---|---|
| NC1=C[C@H]2C=C[C@@H]1C[C@H]2CC(=O)O | -1 ± 1 | 37 ± 1 |

Start: C=CSC.Nc1ccccc1

| product | reaction energy (kcal/mol) | barrier (kcal/mol) |
|---|---|---|
| CS[C@H]1C[C@@H]2C=C[C@@]1(N)C=C2 | 7 ± 1 | 38 ± 1 |
| CSCCC1C=CC=CC1=N | 4 ± 1 | 41 ± 1 |
| CS[C@H](C)[C@H]1C=CC=CC1=N | 4 ± 1 | 43 ± 1 |
| CSCCNc1ccccc1 | -16 ± 1 | 55 ± 1 |
| C=CSCC1(N)C=CCC=C1 | 15 ± 1 | 71 ± 1 |
| C=CSC[C@@H]1C=C[C@@H](N)C=C1 | 18 ± 1 | 80 ± 1 |

Start: C=CCF.Nc1ccccc1

| product | reaction energy (kcal/mol) | barrier (kcal/mol) |
|---|---|---|
| N[C@@]12C=C[C@@H](C=C1)[C@H](CF)C2 | 3 ± 1 | 34 ± 1 |
| NC1=C[C@H]2C=C[C@@H]1[C@H](CF)C2 | -1 ± 1 | 35 ± 1 |
| N=C1C=CC=CC1CCCF | 2 ± 1 | 41 ± 1 |
| C[C@H](CF)[C@H]1C=CC=CC1=N | 1 ± 1 | 44 ± 1 |
| CC(CF)Nc1ccccc1 | -21 ± 1 | 59 ± 1 |
| C=C(CF)[C@@H]1C=C[C@@H](N)C=C1 | 15 ± 1 | 63 ± 1 |

Start: C=CCCO.Nc1ccccc1

| product | reaction energy (kcal/mol) | barrier (kcal/mol) |
|---|---|---|
| NC1=C[C@H]2C=C[C@@H]1[C@@H](CCO)C2 | 2 ± 1 | 37 ± 1 |
| C[C@H](CCO)[C@H]1C=CC=CC1=N | 4 ± 1 | 42 ± 1 |
| N=C1C=CC=CC1CCCCO | 5 ± 1 | 47 ± 1 |
| NC1=CCC=CC1/C=C/CCO | 12 ± 1 | 65 ± 1 |

Start: C=CSC.FB(F)F

| product | reaction energy (kcal/mol) | barrier (kcal/mol) |
|---|---|---|
| CSC(F)CB(F)F | 17 ± 1 | 30 ± 1 |
| CSC(CF)B(F)F | 22 ± 1 | 43 ± 1 |
| C/[S+]=C/C=[B-](F)F.F | 26 ± 1 | 51 ± 1 |
| CS[C]CB(F)F.F | 72 ± 1 | 60 ± 1 |
| C=CF.CSB(F)F | 42 ± 1 | 69 ± 1 |

Start: C=CBr.FB(F)F

| product | reaction energy (kcal/mol) | barrier (kcal/mol) |
|---|---|---|
| FB(F)CC(F)Br | 15 ± 1 | 39 ± 1 |
| FCC(Br)B(F)F | 18 ± 1 | 42 ± 1 |
| F.FB(F)/C=C\Br | 29 ± 1 | 55 ± 1 |
| C=C(Br)B(F)F.F | 28 ± 1 | 56 ± 1 |
| C=CF.FB(F)Br | 24 ± 1 | 61 ± 1 |

Start: C=CB(O)O.FB(F)F

| product | reaction energy (kcal/mol) | barrier (kcal/mol) |
|---|---|---|
| C=CB(O)F.OB(F)F | 6 ± 1 | 10 ± 1 |
| C=CB(O)OB(F)F.F | 5 ± 1 | 21 ± 1 |
| OB(O)C(CF)B(F)F | 15 ± 1 | 36 ± 1 |
| OB(O)C(F)CB(F)F | 17 ± 1 | 41 ± 1 |
| C=C(B(O)O)B(F)F.F | 26 ± 1 | 56 ± 1 |
| F.OB(O)/C=C/B(F)F | 30 ± 1 | 56 ± 1 |

Start: C=CC1CC1.FB(F)F

| product | reaction energy (kcal/mol) | barrier (kcal/mol) |
|---|---|---|
| FB(F)CC(F)C1CC1 | 15 ± 1 | 29 ± 1 |
| F.FB(F)/C=C/C1CC1 | 25 ± 1 | 50 ± 1 |
| C=C(B(F)F)C1CC1.F | 29 ± 1 | 54 ± 1 |

Start: C=CC(C)C.FB(F)F

| product | reaction energy (kcal/mol) | barrier (kcal/mol) |
|---|---|---|
| CC(C)C(F)CB(F)F | 14 ± 1 | 30 ± 1 |
| CC(C)C(CF)B(F)F | 20 ± 1 | 40 ± 1 |
| CC(C)/C=C/B(F)F.F | 26 ± 1 | 50 ± 1 |
| C=C(B(F)F)C(C)C.F | 29 ± 1 | 54 ± 1 |
| C=CC(C)CB(F)F.F | 31 ± 1 | 62 ± 1 |
| C=CC(C)(C)B(F)F.F | 33 ± 1 | 63 ± 1 |
| C=C(F)C(C)C.FBF | 47 ± 1 | 88 ± 1 |

Start: C=COC.FB(F)F

| product | reaction energy (kcal/mol) | barrier (kcal/mol) |
|---|---|---|
| CO/C=C\B(F)F.F | 28 ± 1 | 49 ± 1 |
| CO[C]CB(F)F.F | 71 ± 1 | 60 ± 1 |

Start: C1=CCC=C1.C=CCCO

| product | reaction energy (kcal/mol) | barrier (kcal/mol) |
|---|---|---|
| OCC[C@H]1C[C@H]2C=C[C@@H]1C2 | -27 ± 1 | 20 ± 1 |
| OC/C=C/CC1CC=CC1 | -19 ± 1 | 35 ± 1 |
| CC(CCO)C1C=CC=C1 | -22 ± 1 | 35 ± 1 |
| C=C[C@H](CO)[C@H]1C=CCC1 | -19 ± 1 | 45 ± 2 |
| C=CC[C@H]1C=CC[C@H]1CO | -17 ± 1 | 86 ± 2 |

Start: C1=CCC=C1.C=CCC=C

| product | reaction energy (kcal/mol) | barrier (kcal/mol) |
|---|---|---|
| C=CC[C@H]1C[C@@H]2C=C[C@H]1C2 | -28 ± 1 | 20 ± 1 |
| C=C/C=C/CC1CC=CC1 | -25 ± 1 | 33 ± 1 |
| C=CCC(=C)C1C=CCC1 | -21 ± 1 | 46 ± 1 |